Calculated reactions, lowest barriers found (electronic energies, gas phase; reactants and products apart; closed-shell steps only)

reaction, barrier, reaction energy (kcal/mol)
C1CPON1.CN1C(=O)N1C -> CNN(C)C(=O)N1CCPO1 | 26.8 ± 0.8 | -44.4 ± 0.8
C1CPON1.CN1C(=O)N1C -> CN1C(OP2CCNO2)N1C | 45.2 ± 0.8 | -33.3 ± 0.8
OC1(F)OCS1 -> F.O=C1OCS1 | 31.6 ± 0.4 | -8.7 ± 0.4
OC1(F)OCS1 -> C=S.O=C(O)F | 32.0 ± 0.4 | -3.7 ± 0.4
OC1(F)OCS1 -> O=C(F)SCO | 43.9 ± 0.4 | -20.1 ± 0.4
OC1(F)OCS1 -> C=O.OC(F)=S | 43.9 ± 0.4 | 10.0 ± 0.4
C[C@H]1CO[C@@]12CN2N -> CC(CO)C1=[N+]([NH-])C1 | 47.8 ± 0.6 | 18.0 ± 0.6
C[C@H]1CO[C@@]12CN2N -> C=C1OCC(C)N1N | 48.8 ± 2.1 | -34.7 ± 0.6
C[C@H]1CO[C@@]12CN2N -> C[C@H]1CO[C@@]12[CH-]N2[NH3+] | 58.4 ± 0.6 | 53.9 ± 0.6
C[C@H]1CO[C@@]12CN2N -> C=CC.NN1CC1=O | 62.4 ± 0.6 | 10.6 ± 0.6
C[C@H]1CO[C@@]12CN2N -> CC(CO)C1=CN1N | 84.2 ± 0.6 | 23.1 ± 0.6
C[C@H]1CO[C@@]12CN2N -> C/C(CO)=C1/CN1N | 94.8 ± 0.6 | 1.9 ± 0.6
NCCCC1CCNC1 -> C=CCC1CCNC1.N | 73.8 ± 0.7 | 13.8 ± 0.6
NCCCC1CCNC1 -> C=NCCCCCCN | 104.4 ± 0.6 | 12.3 ± 0.6
NCCCC1CCNC1 -> C=NCC(C)CCCN | 105.7 ± 0.6 | 10.4 ± 0.6
NCCCC1CCNC1 -> CCNC/C=C/CCN | 108.0 ± 0.6 | 14.8 ± 0.6
COC1=CC(C)NC1=O -> COC1=C([O-])[NH+]=C(C)C1 | 54.2 ± 0.7 | 39.0 ± 0.6
COC1=CC(C)NC1=O -> COC1=CC(C)N=C1O | 54.5 ± 0.6 | 10.9 ± 0.6
COC1=CC(C)NC1=O -> COC1=C([O-])[NH2+]C(C)=C1 | 74.8 ± 0.7 | 45.4 ± 0.6
COC1=CC(C)NC1=O -> C=C/C=C(/OC)C(N)=O | 84.9 ± 0.6 | 12.4 ± 0.6
COC1=CC(C)NC1=O -> CO/C=C/C(C)N=C=O | 91.5 ± 0.6 | 14.6 ± 0.6
COC1=CC(C)NC1=O -> COc1cc(C)[nH]c1O | 102.5 ± 0.6 | 14.8 ± 0.6
C1CSSS1.Cc1cnoc1O -> C1CSSS1.CC(=C=O)/C=N\O | 35.1 ± 0.9 | 21.0 ± 0.8